Computed reactions and their energies (electronic energies, gas phase; reactants and products apart; closed-shell steps only; from a machine-learned potential)

COC(C)(C)/C(Cl)=C/N
→ C=O.CC(C)=C(Cl)CN: ΔE = 16.9 ± 0.6 kcal/mol  (loss of formaldehyde)
→ C=O.CC(C)/C(Cl)=C/N: ΔE = 11.5 ± 0.6 kcal/mol  (loss of formaldehyde)
→ CC(C)=C(Cl)C=N.CO: ΔE = 16.0 ± 0.7 kcal/mol  (loss of methanol)
→ C/C(Cl)=C/N.CC(C)=O: ΔE = -2.4 ± 0.6 kcal/mol  (loss of acetone)

C/C(=C/S)CC(C)N
→ C[C@@H](C=S)C[C@H](C)N: ΔE = 3.5 ± 0.6 kcal/mol
→ C=C(C)CS.CC=N: ΔE = 21.5 ± 0.6 kcal/mol
→ C=C(C)CS.C=CN: ΔE = 24.5 ± 0.6 kcal/mol
→ C/C(C=S)=C/C(C)N.[H][H]: ΔE = 35.3 ± 0.6 kcal/mol  (loss of hydrogen)
→ C/C=C\C(C)=C/S.N: ΔE = 15.6 ± 0.6 kcal/mol  (loss of ammonia)

CC1COP1C
→ C=CC.CP=O: ΔE = 13.4 ± 0.4 kcal/mol  (retro-[2+2] cycloaddition)
→ C=PC(C)CO: ΔE = 17.7 ± 0.4 kcal/mol
→ C/C=P/C.C=O: ΔE = 33.2 ± 0.4 kcal/mol  (retro-[2+2] cycloaddition)
→ C/P=C(\C)CO: ΔE = 12.9 ± 0.4 kcal/mol

NCC(N)(CO)C(=S)S
→ C=N.NC(CO)=C(S)S: ΔE = 26.6 ± 0.6 kcal/mol
→ NC1(CO)CNC1(S)S: ΔE = 14.2 ± 0.6 kcal/mol
→ NCC1(CO)NC1(S)S: ΔE = 20.8 ± 0.6 kcal/mol
→ NCC1(N)C[O+]=[SH2]=C1[S-]: ΔE = 59.4 ± 0.6 kcal/mol
→ C=O.NCC(N)C(=S)S: ΔE = 19.3 ± 0.6 kcal/mol  (loss of formaldehyde)
→ CN.N=C(CO)C(=S)S: ΔE = 19.1 ± 0.6 kcal/mol  (loss of methylamine)

C=C/C(C)=C\Cl.CCSSC
→ CSSCCC(C)/C(C)=C\Cl: ΔE = -20.1 ± 0.8 kcal/mol  (addition)

CC1(C#CCl)CP1
→ C/C(C#CCl)=C\P: ΔE = 2.0 ± 0.5 kcal/mol
→ CC1=C=C(Cl)PC1: ΔE = 12.2 ± 0.5 kcal/mol  ([1,3] shift of a group)
→ C=C(C#CCl)CP: ΔE = 2.7 ± 0.5 kcal/mol

CCNCC(NC)OC
→ CCN/C=C\NC.CO: ΔE = 17.4 ± 0.6 kcal/mol  (loss of methanol)
→ CCNC/C=N/C.CO: ΔE = 14.8 ± 0.6 kcal/mol  (loss of methanol)
→ C=O.CCNC/C=N\C.[H][H]: ΔE = 48.6 ± 0.6 kcal/mol
→ CCN/C=C/OC.CN: ΔE = 22.9 ± 0.6 kcal/mol  (loss of methylamine)
→ C.C=N.CCNCC=O: ΔE = 21.9 ± 0.6 kcal/mol

C[Si](C)(N)N=S
→ CN1S[Si]1(C)N: ΔE = -13.0 ± 2.0 kcal/mol
→ C[Si]1(C)NN1S: ΔE = 35.4 ± 2.0 kcal/mol

C/C=C(/O)C(=O)OOC
→ C/C=C(/O)C(=O)O.C=O: ΔE = -50.8 ± 0.4 kcal/mol  (loss of formaldehyde)
→ COO[C@]1(O)C(=O)[C@@H]1C: ΔE = 40.4 ± 0.4 kcal/mol
→ CCC(=O)C(=O)OOC: ΔE = -4.6 ± 0.4 kcal/mol  ([1,3] hydrogen shift)

ONC1CCC1.PN1N=CN1
→ ONC1CCC1.P[NH+]1N=C[N-]1: ΔE = 17.1 ± 0.8 kcal/mol  (hydrogen shift, carried by another molecule)

C=C(C)C1(CS)CC1=C
→ C=C1CC1=C(C)C.C=S: ΔE = 33.9 ± 0.6 kcal/mol
→ C=C(C)C1=C(C)C1.C=S: ΔE = 34.3 ± 0.6 kcal/mol
→ C=C1CC12CSC2(C)C: ΔE = -3.1 ± 0.7 kcal/mol
→ C=C1CC(C)=C(CS)C1: ΔE = -36.0 ± 0.6 kcal/mol  ([1,3] shift of a group)

C1=CSCNO1.C1N=N[C@H]2O[C@@H]12
→ C1=[S+]CNO[C@@H]1N1[N-]C[C@@H]2O[C@@H]21: ΔE = 18.1 ± 2.2 kcal/mol  (addition)